Calculated reaction path (gas phase, no zero-point energy; from a machine-learned potential, ±0.6 kcal/mol)

C=CNC(O)(CO)ON → CC=N.NOC(=O)CO

Reactant (Å):
C -2.68 -0.93 0.43
C -1.69 -0.04 0.33
N -0.35 -0.33 0.61
C 0.69 0.32 -0.13
O 0.53 0.17 -1.53
C 0.82 1.81 0.13
O -0.19 2.56 -0.49
O 1.93 -0.21 0.27
N 1.93 -1.63 0.07
H -2.50 -1.96 0.70
H -3.70 -0.63 0.27
H -1.88 0.99 0.06
H -0.15 -1.31 0.70
H -0.06 -0.57 -1.69
H 0.75 1.99 1.20
H 1.81 2.11 -0.21
H -0.19 2.30 -1.42
H 2.52 -1.76 -0.75
H 2.47 -1.96 0.87

Transition state (Å), 38 kcal/mol above it:
C -2.06 -0.88 -0.39
C -1.66 0.09 0.54
N -0.50 -0.02 1.19
C 0.74 0.33 -0.07
O 0.28 -0.08 -1.20
C 0.98 1.82 0.07
O -0.11 2.53 -0.45
O 1.83 -0.34 0.45
N 1.64 -1.76 0.30
H -1.77 -1.91 -0.21
H -2.99 -0.73 -0.93
H -2.09 1.08 0.49
H -0.25 -1.01 1.24
H -0.98 -0.49 -1.05
H 1.08 2.09 1.12
H 1.91 2.06 -0.45
H -0.25 2.20 -1.34
H 1.79 -1.94 -0.69
H 2.45 -2.12 0.80

Product (Å), at -8 kcal/mol:
C -2.13 -1.26 -0.09
C -1.83 -0.04 0.72
N -0.95 0.08 1.63
C 1.19 0.58 -0.49
O 0.55 0.29 -1.48
C 1.35 1.99 0.01
O 0.84 2.91 -0.93
O 1.81 -0.29 0.29
N 1.50 -1.67 -0.04
H -1.52 -2.10 0.23
H -3.18 -1.52 -0.01
H -2.42 0.85 0.49
H -0.45 -0.80 1.75
H -1.92 -1.05 -1.14
H 0.81 2.05 0.96
H 2.40 2.19 0.20
H 0.37 2.39 -1.59
H 1.17 -1.61 -1.00
H 2.43 -2.08 -0.07

Bond lengths, start to saddle to product (Å; atoms in order): N3–C4 1.43, 1.79, 3.06; O5–H14 0.96, 1.34, 2.83; C1–H14 3.39, 1.32, 1.09


CC1=C(CF)C(C)OC1 → C=C1COC(C)C1=C.F (loss of hydrogen fluoride)

Reactant (Å):
C -0.44 0.14 -2.41
C -0.49 0.27 -0.92
C 0.46 0.08 -0.00
C 1.86 -0.36 -0.21
F 2.74 0.62 0.24
C -0.08 0.38 1.37
C 0.08 -0.74 2.37
O -1.48 0.62 1.15
C -1.75 0.72 -0.23
H -1.14 -0.63 -2.75
H 0.56 -0.13 -2.76
H -0.73 1.08 -2.88
H 2.08 -1.26 0.36
H 2.07 -0.55 -1.26
H 0.38 1.29 1.76
H -0.45 -0.49 3.29
H 1.13 -0.89 2.62
H -0.33 -1.67 1.98
H -2.60 0.09 -0.48
H -2.00 1.75 -0.51

Transition state (Å), 60 kcal/mol above it:
C -0.33 0.20 -2.26
C -0.59 -0.01 -0.89
C 0.40 -0.26 0.07
C 1.70 -0.25 -0.34
F 1.76 1.53 -1.55
C -0.16 0.08 1.43
C 0.13 -0.93 2.52
O -1.57 0.11 1.21
C -1.81 0.45 -0.15
H -1.17 0.52 -2.87
H 0.28 -0.56 -2.74
H 0.58 1.02 -2.07
H 2.50 -0.01 0.34
H 1.99 -0.64 -1.30
H 0.19 1.07 1.73
H -0.38 -0.65 3.44
H 1.20 -0.96 2.71
H -0.20 -1.92 2.21
H -2.72 -0.04 -0.49
H -1.92 1.53 -0.29

Product (Å), at 9 kcal/mol:
C -0.44 -0.13 -2.30
C -0.50 0.01 -0.97
C 0.53 -0.32 0.03
C 1.72 -0.88 -0.19
F 0.58 2.79 -1.85
C -0.05 0.07 1.37
C 0.25 -0.86 2.52
O -1.46 0.08 1.14
C -1.66 0.56 -0.18
H -1.28 0.14 -2.92
H 0.43 -0.54 -2.78
H 0.33 1.90 -1.91
H 2.40 -1.10 0.62
H 2.05 -1.14 -1.19
H 0.28 1.09 1.61
H -0.28 -0.53 3.41
H 1.32 -0.85 2.74
H -0.05 -1.87 2.27
H -2.63 0.21 -0.53
H -1.65 1.66 -0.19

Bond lengths, start to saddle to product (Å; atoms in order): C1–H12 1.09, 1.24, 2.21; C4–F5 1.40, 2.15, 4.19; F5–H12 4.68, 1.38, 0.93